Isomers by computed energy, kJ/mol (gas phase, electronic energies; best shapes found; ±2 kJ/mol)

C#C/N=C/CNC=O  0
C#CN1CC=NC1O  28
C#CN/C=C/N=C/O  46
C#C/N=C/C/N=C/O  48
C#C[N-]/C=C\[NH+]=C\O  149
O[C@@H]1C=C=N[C@H]2CN12  158